Calculated relative energies of isomers, kcal/mol (gas phase, electronic energies; best shapes found; machine-learned potential, ±0.5 kcal/mol)

| isomer | energy |
|---|---|
| CCC(C=O)CS | 0.0 |
| CC/C(=C/O)CS | 5.3 |
| C=C(CC)C(O)S | 7.9 |